[R]CC(=O)OC(C)C[SiH3] ([1,3] hydrogen shift): calculated barriers against R (electronic energies, gas phase; closed-shell steps only; lowest routes found; ±0.6 kcal/mol)

R = trifluoromethyl: CC(C[SiH3])OC(=O)CC(F)(F)F → CC(C[SiH3])O/C(O)=C\C(F)(F)F

| R | barrier (kcal/mol) | reaction energy (kcal/mol) |
|---|---|---|
| bromo | 70.2 | 27.5 |
| chloro | 69.5 | 26.6 |
| trifluoromethyl | 68.5 | 25.7 |
| H | 75.0 | 26.7 |
| vinyl | 69.0 | 21.9 |